Loss of hydrogen chloride: 6 computed examples (gas phase, no zero-point energy; products apart; closed-shell steps only; from a machine-learned potential, ±0.6 kcal/mol)

barrier, reaction energy in kcal/mol
C=C/C(=C(/N)Br)C(O)Cl>>C=C/C(C=O)=C(/N)Br.Cl  21.4  2.4
O=C[C@H]1CCN[C@@H]1Cl>>Cl.O=CC1=CNCC1  23.4  11.4
CCSC(C)(Cl)CC>>C=C(CC)SCC.Cl  34.6  18.1
C=C=C(CCl)CCC>>C#CC(=C)CCC.Cl  51.3  17.2
C=C=CC(C)(F)Cl>>C=C=C=C(C)F.Cl  59.9  27.8
O[C@H]1CC[C@@]1(F)Cl>>Cl.O=C1CCC1F  63.6  11.4